Lowest calculated barriers found (electronic energies, gas phase; reactants and products apart; from a machine-learned potential)

From CS.CS(=O)C1=CC1
→ CSC1C[C-]1[S+](C)O: Ea = 0.68 ± 0.02 eV, reaction energy -0.76 ± 0.02 eV
→ CSC1(S(C)=O)CC1: Ea = 1.58 ± 0.03 eV, reaction energy -2.43 ± 0.02 eV
→ C[S+](O)[C-]1CC1CS: Ea = 2.21 ± 0.02 eV, reaction energy -0.77 ± 0.02 eV

---

From CS.FC(F)(F)c1ccc(C2=CC2)cc1
→ CS[C@@H]1C[C@H]1c1ccc(C(F)(F)F)cc1: Ea = 1.63 ± 0.05 eV, reaction energy -1.95 ± 0.05 eV
→ CSC1CC(C2=CC2)=CC=C1C(F)(F)F: Ea = 2.61 ± 0.10 eV, reaction energy 0.33 ± 0.05 eV
→ CS[C@@H]1C=C(C(F)(F)F)C=C[C@H]1C1=CC1: Ea = 2.78 ± 0.05 eV, reaction energy 0.61 ± 0.05 eV

---

From COC1=CC1.CS
→ COC1(SC)CC1: Ea = 1.37 ± 0.02 eV, reaction energy -2.15 ± 0.02 eV
→ CO/C(C)=C/SC: Ea = 2.38 ± 0.09 eV, reaction energy -2.65 ± 0.02 eV

---

From CC(=O)NC1=CC1.CS
→ CC(=O)N=C1CC1.CS: Ea = 1.17 ± 0.03 eV, reaction energy -0.31 ± 0.03 eV
→ [CH2-][SH+]C1(NC(C)=O)CC1: Ea = 1.47 ± 0.03 eV, reaction energy 0.35 ± 0.03 eV
→ C/C(O)=N/C1=CC1.CS: Ea = 2.24 ± 0.03 eV, reaction energy 0.47 ± 0.03 eV